Calculated relative energies of isomers, kJ/mol (electronic energies, gas phase; best shapes found; ±2 kJ/mol)

FCN1C=CNC=C1  0
FCN1[C@H]2C=NC[C@H]21  44
FCN1[C]CNC=C1  141

CC(=O)C(=N)OCF  0
CC1(CF)ONC1=O  170
CC1=C(OCF)NO1  303

C=CC(=C)[SiH2]C=C(C)C  0
C=CC(=C)[SiH2]CC(=C)C  4
C=CC(=C)[SiH]1CC1(C)C  49
C=C/C(C)=[SiH]\CC(=C)C  73
C=C/C(C)=[SiH]/CC(=C)C  78
C/C=C1/C[Si]12CC2(C)C  138

C/C=C(\C)N=C=N  0
C/C=C1\CC(=N)N1  21
CCC1=NC(=N)C1  26
C/C=C1\CC(N)=N1  27
CC#CCC(=N)N  37
C=C(N)N=C=CC  77

CC(CNO)C(=N)C(C)(F)F  0
CN[C@]1(C(F)F)ONC[C@H]1C  20
CNC(=C(F)F)C(C)CNO  107

NC1(F)CCCS1  0
N=C(F)CCCS  42
CCCSC(=N)F  55
C=CCC(N)(F)S  75
N/C(F)=C/CCS  82